Hydrogen shift: 12 computed examples (gas phase, no zero-point energy; closed-shell steps only)

(barrier; kJ/mol)
CB1CCOCC1O>>C[BH-]1CC=[O+]CC1O  123 ± 2
NC1(F)C=CCON1>>NC1(F)C=C[CH-]O[NH2+]1  266 ± 2
CC1=C(F)BSC1>>CC1=C(F)[BH2-][S+]=C1  327 ± 2
BrC1=CCCO1>>BrC1=[O+][CH-]CC1  290 ± 2
CC1=C2NCN2C[SiH2]1>>CC1=C2[N-]C[NH+]2C[SiH2]1  291 ± 2
Cc1[siH]oc(Cl)c1N>>CC1=[Si-]OC(Cl)C1=[NH2+]  170 ± 2
C=CCS/C=C\c1cccs1>>C=C/C=[S+]\[CH-]/C=C1\CC=CS1  191 ± 3
CCN=C=C=C1CCNC1>>CCN=C=[C-]C1=CC[NH2+]C1  259 ± 3
C=C1PCCS1>>C=C1[P-]CC[SH+]1  255 ± 2
O=C1C=C(CF)NNC1F>>[O-]C1=C(F)N[NH+]=C(CF)C1  366 ± 3
CC1COC=C1N>>CC1=C(N)[CH-][OH+]C1  337 ± 2
C=CC(S/C=C/O)c1ccc(N)cc1>>C=CC(S/C=C/O)C1=CCC(=N)C=C1  342 ± 4